Computed reactions, easiest found (gas phase, electronic energies; products apart; closed-shell steps only; ±0.03 eV)

C=C1CC(F)=NC(C)C1

| product | barrier (eV) | reaction energy (eV) | kind |
|---|---|---|---|
| CC1=N[C@@]2(F)C[C@@]2(C)C1 | 3.15 | 0.53 |  |
| C=CCC(=C)CC(=N)F | 3.31 | 0.82 |  |
| C=C(F)/N=C/C.C=C=C | 3.59 | 2.64 | retro-[4+2] cycloaddition |
| C=C1C=C=NC(C)C1.F | 3.60 | 2.39 | loss of hydrogen fluoride |
| C=C(/C=C/C)CC(=N)F | 4.23 | 0.55 |  |